Loss of water, calculated (gas phase, electronic energies; products apart; closed-shell steps only; ±0.02 eV)

(barrier, reaction energy; eV)
C[C@@H]1C[C@@H](CN)N1O → CC1CC(CN)=N1.O: 2.81, -0.93
C/C(CN)=C(/Cl)CO → C=C(Cl)C(=C)CN.O: 2.90, 0.47
CCC(O)(F)CF → C/C=C(\F)CF.O: 3.53, 1.02
N[C@@H]1C(Cl)=NNC[C@H]1O → NC1C=CNN=C1Cl.O: 3.27, 0.33
CC(O)(/C=C/F)CO → C=C(/C=C/F)CO.O: 3.10, 0.59
C=C[C@@](S)(Br)[C@@H](O)CC(C)C → C=CC(S)(Br)/C=C/C(C)C.O: 3.23, 0.57